Calculated reactions, lowest barriers found (gas phase, electronic energies; reactants and products apart; closed-shell steps only; machine-learned potential)

From CCSCC#CC(N)CC

| product | reaction energy (kcal/mol) | barrier (kcal/mol) | kind |
|---|---|---|---|
| C=C=CC(N)CC.CC=S | 21.8 ± 0.7 | 42.5 ± 0.7 |  |
| C#CCSCC.CCC=N | 21.7 ± 0.7 | 74.7 ± 0.7 |  |
| C=C.CCC(N)C#CCS | 26.9 ± 0.7 | 79.5 ± 0.7 | loss of ethylene |
| CCSC/C=C1/NC1CC | 6.7 ± 0.7 | 95.3 ± 0.7 |  |
| CCSC/C=C1/CCC1N | -5.8 ± 0.7 | 99.9 ± 0.7 |  |

---

From C=NC(=O)O

| product | reaction energy (kcal/mol) | barrier (kcal/mol) | kind |
|---|---|---|---|
| C=N.O=C=O | -6.3 ± 0.4 | 35.0 ± 0.3 | loss of carbon dioxide |
| O=C=NCO | -0.4 ± 0.3 | 52.7 ± 0.3 | [1,3] shift of a group |
| C#N.O[C]O | 50.4 ± 0.3 | 87.7 ± 0.5 | loss of hydrogen cyanide |

---

From CC(C)(CN=N)OCN

| product | reaction energy (kcal/mol) | barrier (kcal/mol) | kind |
|---|---|---|---|
| C=N.C=NN.CC(C)=O | 23.6 ± 0.6 | 55.6 ± 0.6 |  |
| CC(C)C(N=N)OCN | -1.8 ± 0.6 | 94.9 ± 0.6 |  |

---

From FC1C=CSC1

| product | reaction energy (kcal/mol) | barrier (kcal/mol) | kind |
|---|---|---|---|
| F.c1ccsc1 | -7.1 ± 0.4 | 45.5 ± 0.4 | loss of hydrogen fluoride |
| FC1C=CCS1 | 0.8 ± 0.4 | 56.3 ± 0.5 | [1,3] shift of a group |
| C/C(F)=C\C=S | 10.8 ± 0.4 | 75.1 ± 0.5 |  |
| C=C(F)CC=S | 18.7 ± 0.4 | 80.0 ± 0.4 |  |

---

From CCC(C)(F)C(=N)CCl

| product | reaction energy (kcal/mol) | barrier (kcal/mol) | kind |
|---|---|---|---|
| CCC(C)(F)/C(N)=C\Cl | 5.4 ± 0.6 | 62.8 ± 0.6 | [1,3] hydrogen shift |
| C=C1NCCC1(C)F.Cl | 9.2 ± 0.6 | 62.9 ± 0.6 | loss of hydrogen chloride |
| CCC(C)(F)/C(N)=C/Cl | 0.0 ± 0.6 | 69.1 ± 0.6 | [1,3] hydrogen shift |
| CCC(C)(F)C#N.CCl | 10.5 ± 0.6 | 104.1 ± 0.6 | loss of chloromethane |
| C[C@@H](C(=N)CCl)[C@H](C)F | 2.8 ± 0.6 | 133.1 ± 2.1 |  |

---

From C1=NSCCN1.FPC1CC1

| product | reaction energy (kcal/mol) | barrier (kcal/mol) | kind |
|---|---|---|---|
| FP(C1CC1)N1CNCCS1 | -26.1 ± 0.8 | 37.3 ± 0.8 | addition |